Calculated reactions, lowest barriers found (gas phase, no zero-point energy; machine-learned potential)

# C=C[C@H]1C[C@H]2C[C@@H]1O2

| product | barrier (kcal/mol) | reaction energy (kcal/mol) |
|---|---|---|
| C=CCC(C=C)C=O | 53.6 ± 2.0 | -9.9 ± 0.3 |
| C=CC(C=C)CC=O | 53.9 ± 2.0 | -9.5 ± 0.3 |
| C=C[C@@H]1C=C[C@@H](O)C1 | 78.6 ± 0.4 | -18.0 ± 0.3 |
| C/C=C/CC1C=CO1 | 83.5 ± 0.4 | 9.8 ± 0.3 |